Computed reactions, easiest found (gas phase, no zero-point energy; reactants and products apart; from a machine-learned potential)

Reactions of C1=CCC=C1.CC(=O)NCC(=O)Cl

| product | barrier (kJ/mol) | reaction energy (kJ/mol) | kind |
|---|---|---|---|
| CC(=O)N[C@H](C(=O)Cl)[C@@H]1C=CCC1 | 200 ± 9 | -92 ± 4 | addition |
| CC(=O)NC(C(=O)Cl)C1CC=CC1 | 263 ± 4 | -86 ± 4 | addition |

* * *

Reactions of C1=CCC=C1.Nc1ccc(CC(=O)Cl)cc1

| product | barrier (kJ/mol) | reaction energy (kJ/mol) | kind |
|---|---|---|---|
| NC1=CC=C(CC(=O)Cl)[C@H]2[C@@H]1[C@H]1C=C[C@@H]2C1 | 132 ± 5 | +6 ± 5 | [4+2] cycloaddition |

* * *

Reactions of C=[N+]=[N-].CC(=O)Cl

| product | barrier (kJ/mol) | reaction energy (kJ/mol) | kind |
|---|---|---|---|
| CC1(Cl)N=NCO1 | 93 ± 2 | -69 ± 2 | [3+2] cycloaddition |
| C=NN(Cl)C(C)=O | 112 ± 2 | +11 ± 2 |  |
| CC(O)(Cl)C=[N+]=[N-] | 177 ± 2 | -27 ± 2 | addition |
| C#[N+][N-]C(C)(O)Cl | 193 ± 2 | +71 ± 2 | addition |

* * *

Reactions of C=[N+]=[N-].CS(=O)(=O)CC(=O)Cl

| product | barrier (kJ/mol) | reaction energy (kJ/mol) | kind |
|---|---|---|---|
| CS(=O)(=O)CC1(Cl)N=NCO1 | 96 ± 3 | -65 ± 3 | [3+2] cycloaddition |
| C=O.CS(=O)CC(=O)Cl.N#N | 244 ± 3 | -154 ± 3 | loss of formaldehyde |
| CS1(=O)(CC(=O)Cl)CN=NO1 | 326 ± 3 | +201 ± 3 | [3+2] cycloaddition |

* * *

Reactions of CNC.O=CCC(=O)Cl

| product | barrier (kJ/mol) | reaction energy (kJ/mol) | kind |
|---|---|---|---|
| CN(C)C(O)CC(=O)Cl | 71 ± 3 | -75 ± 3 | addition |
| CN(C)C(O)(Cl)CC=O | 100 ± 3 | -42 ± 3 | addition |

* * *

Reactions of CNC.NCC(=O)Cl

| product | barrier (kJ/mol) | reaction energy (kJ/mol) | kind |
|---|---|---|---|
| CN(C)C(O)(Cl)CN | 109 ± 2 | -63 ± 2 | addition |
| CNC(Cl)(CN)OC | 249 ± 2 | -17 ± 2 |  |

* * *

Reactions of C#CCCC(=O)Cl.CNC

| product | barrier (kJ/mol) | reaction energy (kJ/mol) | kind |
|---|---|---|---|
| C#CCCC(O)(Cl)N(C)C | 119 ± 3 | -47 ± 3 | addition |

* * *

Reactions of CNC.O=C(Cl)Cc1ccccc1

| product | barrier (kJ/mol) | reaction energy (kJ/mol) | kind |
|---|---|---|---|
| CN(C)C(=O)Cc1ccccc1.Cl | 0 ± 4 | -62 ± 4 |  |

* * *

Reactions of CNC.O=C(Cl)CS

| product | barrier (kJ/mol) | reaction energy (kJ/mol) | kind |
|---|---|---|---|
| CN(C)C(O)(Cl)CS | 99 ± 2 | -64 ± 2 | addition |

* * *

Reactions of CNC.COCCC(=O)Cl

| product | barrier (kJ/mol) | reaction energy (kJ/mol) | kind |
|---|---|---|---|
| CNCCl.COCCC=O | 132 ± 3 | +22 ± 3 |  |

* * *

Reactions of CNC.O=C(Cl)CC(F)F

| product | barrier (kJ/mol) | reaction energy (kJ/mol) | kind |
|---|---|---|---|
| CN(C)C(=O)CC(F)F.Cl | 17 ± 3 | -69 ± 3 |  |
| CN(C)C(O)(Cl)CC(F)F | 111 ± 3 | -42 ± 3 | addition |

* * *

Reactions of CC#CCC(=O)Cl.CNC

| product | barrier (kJ/mol) | reaction energy (kJ/mol) | kind |
|---|---|---|---|
| CC#CCC(O)(Cl)N(C)C | 97 ± 3 | -47 ± 3 | addition |
| CC#C/C=C(\O)N(C)C.Cl | 260 ± 3 | -4 ± 3 |  |